Partners for C=C=CCl: lowest computed barriers found (electronic energies, gas phase; relative to the pair in contact; products in contact; from a machine-learned potential, ±1.8 kJ/mol)

| partner | products | barrier (kJ/mol) | reaction energy (kJ/mol) |
|---|---|---|---|
| chloride | C#CCCl.[Cl-] | 95 | -3 |
| methoxymethyl cation | [CH2+]/C(=C/Cl)COC | 11 | -101 |
| fluoride | FC/[C-]=C/Cl | 47 | +28 |
| cyanomethanide | CC#N.[CH2-]C#CCl | 15 | -35 |
| acetylium | C#CC(Cl)C(C)=[OH+] | 57 | -34 |
| bromide | C#CCBr.[Cl-] | 102 | +21 |